Addition, calculated barrier and reaction energy (gas phase, electronic energies; relative to separate molecules; closed-shell steps only; machine-learned potential)

(barrier, reaction energy; kcal/mol)
- C=COC.CC(C)CO → COC(C)C(C)(C)CO: 93.5 ± 0.4, -22.5 ± 0.4
- C=C/C=C/OC.OCOC(F)(F)F → COC/C=C\CC(O)OC(F)(F)F: 63.4 ± 2.2, -18.9 ± 0.9
- C=C1OC2CN12.COC1C=NC1 → CO[C@H]1C=N[C@@H]1C[C@@H]1O[C@@H]2CN21: 37.9 ± 0.8, -25.9 ± 0.8
- CO.O=CO → OCC(O)O: 81.5 ± 0.2, -6.2 ± 0.2
- OCc1ccco1.c1c[nH]cn1 → O/C=C1\OC=C[C@H]1[C@@H]1CN=CN1: 51.8 ± 0.9, 9.9 ± 0.8
- C=[N+]=[N-].OCC(F)F → N=NCC(O)C(F)F: 57.3 ± 0.6, -14.5 ± 0.6
- C1=NOC[SiH2]1.OC1=CSCC1 → O=C1CCS[C@H]1[C@H]1NOC[SiH2]1: 15.6 ± 0.8, -22.9 ± 0.8
- BO.N#CCO → OB/N=C/CO: 22.5 ± 0.4, -34.5 ± 0.4
- C=CC=C.CS(=O)(=O)CO → C/C=C\CCS(=O)(=O)CO: 59.9 ± 0.7, -21.3 ± 0.7
- C/C=C(/N)F.C1=CONC1 → C[C@H](C(=N)F)[C@H]1CCNO1: 29.3 ± 0.7, -34.0 ± 0.7